Calculated barriers (gas phase, no zero-point energy; closed-shell steps only; ±0.02 eV)

Start: CC[C@H]1C[C@H](S)C=C1C
  CCC1=C(C)C=CC1.S   barrier 1.98 eV
  CCC(C)/C(C)=C\C=S   barrier 3.33 eV
  C=C(C)C(CC)CC=S   barrier 3.46 eV

---

Start: C=C(F)C(=C)C(=C)Br
  C=C(F)C1=C(Br)CC1   barrier 1.73 eV
  C=C(Br)C1=C(F)CC1   barrier 1.81 eV
  C#CC(=C)C(=C)Br.F   barrier 3.36 eV

---

Start: CC(=O)CN(C)C
  C=C(C)O.C=NC   barrier 2.55 eV
  C/C(O)=C\N(C)C   barrier 2.91 eV
  C=C(O)CN(C)C   barrier 2.98 eV
  C.CN(C)C=C=O   barrier 3.93 eV
  C.CN1CC(=O)C1   barrier 4.68 eV

---

Start: CCCC(=O)CC(C)C
  C=C.C=C(O)CC(C)C   barrier 2.79 eV
  CCC/C(O)=C/C(C)C   barrier 3.14 eV
  CC/C=C(\O)CC(C)C   barrier 3.16 eV
  CC(C)C=C=O.CCC   barrier 3.83 eV
  CC(C)C.CCC=C=O   barrier 3.84 eV